Computed reactions, easiest found (electronic energies, gas phase; reactants and products apart; closed-shell steps only; machine-learned potential)

From C/C=C/OCC.C=COC(C)Br

| product | barrier (eV) | reaction energy (eV) |
|---|---|---|
| C=C[C@H](CCO[C@@H](C)Br)OCC | 1.74 ± 0.04 | -0.89 ± 0.04 |
| CCO/C=C(/C)CCOC(C)Br | 4.23 ± 0.04 | -1.04 ± 0.04 |


From CON(C)CC(C)N

| product | barrier (eV) | reaction energy (eV) |
|---|---|---|
| C=NCC(C)N.CO | 2.57 ± 0.02 | -0.67 ± 0.02 |
| C/N=C/C(C)N.CO | 2.57 ± 0.02 | -0.78 ± 0.02 |
| C=CCN(C)OC.N | 3.06 ± 0.02 | +0.81 ± 0.02 |


From CC#COC1=C(O)OC1C

| product | barrier (eV) | reaction energy (eV) |
|---|---|---|
| CC#CO/C(=C\C)C(=O)O | 0.86 ± 0.02 | -1.91 ± 0.02 |
| CC#COC(=C=O)C(C)O | 2.51 ± 0.02 | -0.47 ± 0.02 |


From CN1OCC1CN

| product | barrier (eV) | reaction energy (eV) |
|---|---|---|
| C/N=C/CN.C=O | 1.64 ± 0.09 | -1.06 ± 0.02 |
| CN1[OH+]C[C-]1CN | 3.72 ± 0.02 | +3.68 ± 0.02 |


From N[C@]1([C@@H](O)CO)CCCO1

| product | barrier (eV) | reaction energy (eV) |
|---|---|---|
| N=C(CCCO)C(O)CO | 2.51 ± 0.03 | +0.46 ± 0.03 |
| N[C@@H](CCC=O)[C@@H](O)CO | 2.60 ± 0.03 | +0.29 ± 0.03 |
| N/C(CCCO)=C(/O)CO | 2.76 ± 0.03 | +0.71 ± 0.03 |
| NC1(/C=C/O)CCCO1.O | 3.43 ± 0.03 | +0.64 ± 0.03 |
| N.OCC(O)C1=CCCO1 | 3.45 ± 0.03 | +0.92 ± 0.03 |
| C=C(O)C1(N)CCCO1.O | 3.47 ± 0.03 | +0.48 ± 0.03 |
| C=CC[C@@](N)(O)[C@@H](O)CO | 3.69 ± 0.03 | +0.43 ± 0.03 |
| NC1CCCO1.O=CCO | 4.17 ± 0.03 | +0.88 ± 0.03 |


From ClCON1C=NC1

| product | barrier (eV) | reaction energy (eV) |
|---|---|---|
| C=N/C=N/OCCl | 0.78 ± 0.02 | -0.68 ± 0.02 |
| C1=NCN1.O=CCl | 1.68 ± 0.02 | -1.29 ± 0.02 |
| C#N.C=NOCCl | 2.01 ± 0.09 | -0.45 ± 0.02 |